Isomers, calculated energies in kcal/mol (gas phase, electronic energies; best shapes found; from a machine-learned potential, ±0.8 kcal/mol)

C=C[C@@H]1CC(O)=C(C)[C@]1(C)Cl < C[C@@H]1[C@@H]2CC(=O)[C@@]1(C)[C@]2(C)Cl < C=C(Cl)[C@H]1CC(O)=C(C)[C@@H]1C < C[C@@H]1[C@@H]2C=C(O)[C@@]1(C)[C@]2(C)Cl
0.0, 0.4, 3.8, 25.3